Computed reactions and their energies (gas phase, electronic energies; products apart, ions in contact; ±0.7 kcal/mol)

reactant: CCNSC#CSC
product: CC=N.CSC=C=S
reaction energy: 0.2 kcal/mol

reactant: CCNSC#CSC
product: CSC1[C]SNCC1
reaction energy: 8.2 kcal/mol

reactant: CCNSC#CSC
product: CC=[NH2+].CSC#C[S-]
reaction energy: 11.9 kcal/mol

reactant: CCC(O)C(=O)SCCN
product: CC[C@H](O)[C@@]1(O)NCCS1
reaction energy: -1.1 kcal/mol

reactant: CCC(O)C(=O)SCCN
product: C=CN.CCC(O)C(O)=S
reaction energy: 22.1 kcal/mol

reactant: CCC(O)C(=O)SCCN
product: CCC=O.NCCS.[C-]#[O+]
reaction energy: 25.9 kcal/mol

reactant: CCC(O)C(=O)SCCN
product: CCCO.O=C1NCCS1
reaction energy: -0.6 kcal/mol

reactant: CCC(O)C(=O)SCCN
product: C=N.CCC(O)C(=O)SC
reaction energy: 21.3 kcal/mol

reactant: CCC(O)C(=O)SCCN
product: CCC(SCCN)C(=O)O
reaction energy: -9.9 kcal/mol

reactant: CCC(O)C(=O)SCCN
product: CC.NCCSC(=O)C=O
reaction energy: 19.9 kcal/mol